[1,3] hydrogen shift, calculated barrier and reaction energy (gas phase, electronic energies; closed-shell steps only; from a machine-learned potential)

barrier, reaction energy in kcal/mol
CC(=O)NC1CCCCC1 → C/C(O)=N\C1CCCCC1: 45 ± 1, +13 ± 1
C[C@@H]1C(=N)CC[C@H](O)CC1=O → C[C@@H]1C(=N)CC[C@H](O)C=C1O: 68 ± 1, +14 ± 1
C1=C2CCOC1CN2 → C1CC2=NCC(C2)O1: 68 ± 2, -14 ± 1
CC1CCC=C(N)C1=O → CC1CCCC(=N)C1=O: 73 ± 1, +5 ± 1
C[C@H]1[C@H](C)C(=O)C[C@@H]1O → CC1=C(O)C[C@H](O)[C@H]1C: 78 ± 1, +10 ± 1
CCC[C@@]1(C)C[C@]1(N)O → CCC[C@@]1(C)[CH-][C@]1([NH3+])O: 78 ± 1, +71 ± 1